Easiest reactions found, calculated (gas phase, electronic energies; products apart; closed-shell steps only; ±0.8 kcal/mol)

reaction, reaction energy, barrier (kcal/mol)
C=C1C[C@@H](CCl)B[C@@H](F)[C@@H]1O>>B[C@@H](F)[C@H](O)C(=C)/C=C\CCl,25.5,31.8
C=C(O)[C@@]1(N)CCC[C@]1(C)O>>CC(=O)[C@@]1(N)CCC[C@]1(C)O,-10.3,57.6
C=C(O)[C@@]1(N)CCC[C@]1(C)O>>C=C(O)C1(N)CCCC1=C.O,17.0,75.2
C=C(O)[C@@]1(N)CCC[C@]1(C)O>>C=C(O)C(N)CCCC(C)=O,6.4,83.4
C=C(O)[C@@]1(N)CCC[C@]1(C)O>>C#C[C@@]1(N)CCC[C@]1(C)O.O,30.6,84.8
C=C(O)[C@@]1(N)CCC[C@]1(C)O>>C.C=C(O)C1(N)CCCC1=O,8.4,87.1